Isomers by computed energy, kcal/mol (gas phase, no zero-point energy; best shapes found)

| isomer | energy |
|---|---|
| O=CC/N=C/F | 0.0 |
| C=N/C(F)=C\O | 7.4 ± 0.4 |
| C=N/C(F)=C/O | 7.6 ± 0.4 |
| OC1CN=C1F | 12.5 ± 0.4 |
| F[C@@]12NC[C@@H]1O2 | 32.0 ± 0.4 |
| O[C@@]12CN1[C@@H]2F | 35.9 ± 0.4 |

| isomer | energy |
|---|---|
| CC(C)(O)OCC(N)=O | 0.0 |
| C[C@]1(O)CN[C@H](O)CO1 | 15.1 ± 0.6 |
| C[C@@H](C=O)OC[C@H](N)O | 28.2 ± 0.6 |
| C=C(CO)OCC(N)O | 37.8 ± 0.6 |
| C[C@@]1(OC[C@H](N)O)CO1 | 44.0 ± 0.6 |

| isomer | energy |
|---|---|
| NC1=C(Cl)C(=O)CN1 | 0.0 |
| NC1=NCC(=O)C1Cl | 3.3 ± 0.6 |
| NC1=NCC(O)=C1Cl | 6.0 ± 0.6 |
| N=C1NCC(O)=C1Cl | 8.3 ± 0.6 |
| Nc1[nH]cc(O)c1Cl | 8.6 ± 0.6 |
| N=C1[NH2+]CC([O-])=C1Cl | 29.1 ± 0.6 |
| N=C(N)/C(Cl)=C1\CO1 | 48.7 ± 0.6 |

| isomer | energy |
|---|---|
| C#C[Si@@H]1CN[C@@H](F)C(=O)O1 | 0.0 |
| C#C[Si@@H]1CN[C@@]1(F)C(=O)O | 41.1 ± 0.7 |
| C#C[Si-]1C[NH2+]C1(F)C(=O)O | 69.1 ± 0.7 |
| O[C@@H]1OC=C=[Si]2CN[C@@]12F | 104.5 ± 0.7 |

| isomer | energy |
|---|---|
| C=CC(=O)/C(Br)=N/C | 0.0 |
| C/N=C(\Br)C1=CCO1 | 25.8 ± 0.6 |
| C=[N+]=C(Br)/C([O-])=C\C | 51.2 ± 2.1 |

| isomer | energy |
|---|---|
| C/N=C\C1=C(C=O)CCO1 | 0.0 |
| C=N/C=C1\OCCC1C=O | 3.3 ± 0.7 |
| O=CC/N=C\C1=CCCO1 | 5.8 ± 0.7 |
| C=N/C=C1\OCC\C1=C/O | 9.2 ± 0.7 |
| C=N[C@@H]1[C@@H]2OCC[C@]12C=O | 15.0 ± 0.7 |
| C/N=C\[C@@]12OCC[C@@H]1C2=O | 32.7 ± 0.7 |